Substituent effects on [R]C(=C)C with hydrogen chloride (addition), computed (gas phase, electronic energies; relative to separate molecules; lowest routes found)

R = difluoromethyl: C=C(C)C(F)F.Cl → CC(C)(Cl)C(F)F

barrier, kJ/mol
C=C(C)O.Cl → CC(C)(O)Cl: 84 ± 2
C=C(C)C1CC1.Cl → CC(C)(Cl)C1CC1: 103 ± 2
C=C(C)CN.Cl → CC(C)(Cl)CN: 107 ± 2
C=C(C)c1ccc(F)cc1.Cl → CC(C)(Cl)c1ccc(F)cc1: 122 ± 3
C=C(C)C.Cl → CC(C)(C)Cl: 125 ± 2
C=C(C)CCO.Cl → CC(C)(Cl)CCO: 136 ± 2
C=C(C)c1ccncc1.Cl → CC(C)(Cl)c1ccncc1: 139 ± 3
C=CC.Cl → CC(C)Cl: 147 ± 1
C=C(C)C(F)F.Cl → CC(C)(Cl)C(F)F: 163 ± 2
C=C(C)C(=O)O.Cl → CC(C)(Cl)C(=O)O: 172 ± 2
C=C(C)C#N.Cl → CC(C)(Cl)C#N: 185 ± 2